Isomers by computed energy, kJ/mol (gas phase, electronic energies; best shapes found; from a machine-learned potential, ±3 kJ/mol)

| isomer | energy |
|---|---|
| CO[C@H]1C=C=CCC[C@@H]1S | 0 |
| C=CC#C[C@H](OC)[C@H](C)S | 15 |
| CC=C=C=C(OC)C(C)S | 19 |
| CC=C=C1[C@H](OC)[C@]1(C)S | 83 |

| isomer | energy |
|---|---|
| C[C@H]1C=C(C2CC2)[C@@H]2C[C@H]12 | 0 |
| C=CC=C(C1CC1)C1CC1 | 74 |
| C=C=C/C(=C\CC)C1CC1 | 92 |
| C/C=C\C(=C1CC1)C1CC1 | 118 |
| C1CC1=C(C1CC1)C1CC1 | 152 |

| isomer | energy |
|---|---|
| CC(B(O)O)C(=O)C1CC1 | 0 |
| C=CC/C(=C\B(O)O)OC | 73 |
| CO/C(=C/B(O)O)C1CC1 | 102 |

| isomer | energy |
|---|---|
| CN(COC=O)C(=O)O | 0 |
| CN1COC(=O)OC1O | 68 |
| CNCOC(=O)OC=O | 77 |

| isomer | energy |
|---|---|
| CNOC(S)C(C)=N | 0 |
| CNO[C@H]1S[C@]1(C)N | 3 |
| C=C(N)C(S)ONC | 18 |
| C[NH2+]O/C(S)=C(\C)[NH-] | 216 |

| isomer | energy |
|---|---|
| NC(=O)/C=C(\F)C1CC1 | 0 |
| N=C(O)/C=C(\F)C1CC1 | 50 |
| N/C(O)=C/[C@@]1(F)[C@H]2C[C@H]21 | 163 |